[R]COC(=O)OC with vinyl alcohol (addition): computed barriers for 7 substituents R (gas phase, electronic energies; relative to separate molecules; lowest routes found; ±0.8 kcal/mol)

R = isopropenyl: C=C(C)COC(=O)OC.C=CO → C=COC(O)(OC)OCC(=C)C

barrier, reaction energy (kcal/mol)
R = fluoromethyl, 39, 6
R = dihydroxyboryl, 38, 9
R = isopropenyl, 38, 6
R = methoxy, 38, 5
R = cyano, 42, 5
R = aminomethyl, 39, 8
R = H, 38, 7